Calculated reactions, lowest barriers found (electronic energies, gas phase; reactants and products apart; closed-shell steps only; ±0.5 kcal/mol)

# CC(C)(F)C#CC(N)O
- CC(C)(F)C#CC=O.N: barrier 41.3 kcal/mol, energy change 10.2 kcal/mol  (loss of ammonia)
- CC(C)(F)C#CC=N.O: barrier 53.9 kcal/mol, energy change 10.4 kcal/mol  (loss of water)
- C#CC(C)(C)F.NC=O: barrier 54.6 kcal/mol, energy change -0.4 kcal/mol
- C=C(C)C#CC(N)O.F: barrier 59.2 kcal/mol, energy change 13.0 kcal/mol  (loss of hydrogen fluoride)
- C#CC(C)(C)F.N=CO: barrier 64.6 kcal/mol, energy change 10.4 kcal/mol
# S[C@@H]1CCO[C@H]1S
- OCCC(S)C=S: barrier 36.0 kcal/mol, energy change 10.7 kcal/mol
- S.SC1C=CCO1: barrier 69.0 kcal/mol, energy change 20.4 kcal/mol  (loss of hydrogen sulfide)
- S.SC1=CCCO1: barrier 71.2 kcal/mol, energy change 18.3 kcal/mol  (loss of hydrogen sulfide)
- O=CC(S)CCS: barrier 73.3 kcal/mol, energy change -1.4 kcal/mol
- S=COCCCS: barrier 76.2 kcal/mol, energy change 4.1 kcal/mol
- OCC/C(S)=C/S: barrier 80.3 kcal/mol, energy change 7.9 kcal/mol
- C=C[C@@H](S)[C@@H](O)S: barrier 86.0 kcal/mol, energy change 10.8 kcal/mol
# CC(P)CCl.S/C(Cl)=C1\CO1
- C[C@@H](CCl)P[C@@]1([C@@H](S)Cl)CO1: barrier 68.4 kcal/mol, energy change -36.0 kcal/mol  (addition)